Computed reactions, easiest found (gas phase, no zero-point energy; products apart; closed-shell steps only)

reaction, barrier, reaction energy (kJ/mol)
CC(=C=S)N=O>>O/N=C1\CC1=S  183 ± 2  78 ± 2
CC(=C=S)N=O>>CC(=S)C#[N+][O-]  215 ± 2  -24 ± 2
CC(=C=S)N=O>>CON=C=C=S  290 ± 2  81 ± 2
CC(=C=S)N=O>>S=CC1=NOC1  294 ± 3  -3 ± 2
C=C(CC)CN>>CC/C(C)=C\N  313 ± 2  -22 ± 2
C=C(CC)CN>>CCC1(C)CN1  315 ± 2  32 ± 2
C=C(CC)CN>>CCC1(N)CC1  380 ± 9  18 ± 2
C=C(CC)CN>>C=CCC.C=N  443 ± 2  99 ± 2
C=C(C)C1(F)B(C)/C1=C\C>>C/C=C1\B(C)CC(C)=C1F  89 ± 3  -218 ± 3
C=C(C)C1(F)B(C)/C1=C\C>>CC#CB(C)C(F)=C(C)C  127 ± 3  -127 ± 3
C=C(C)C1(F)B(C)/C1=C\C>>C/C=C1\B(C)C=C(C)C1F  242 ± 3  -218 ± 3
C=C(C)C1(F)B(C)/C1=C\C>>C#CC.CCC1=C(F)B1C  243 ± 3  69 ± 3